Loss of acetylene, calculated (electronic energies, gas phase; products apart; closed-shell steps only)

(barrier, reaction energy; eV)
C#CC(O)(C=C)CC>>C#C.C=C=C(O)CC  2.97 ± 0.01  +1.57 ± 0.02
C#CC(O)(C=C)CC>>C#C.C=CC(=O)CC  3.24 ± 0.01  +0.44 ± 0.01
C#CC(F)(C#CSO)C=C>>C#C.C#CC(F)=C=CSO  2.92 ± 0.03  +1.48 ± 0.03
[BH3-]/[N+](C)=C\CC=C>>C#C.[BH3-][NH+](C)C=C  3.28 ± 0.02  +2.05 ± 0.02
C=CN=C=C(F)C(=O)Cl>>C#C.N#CC(F)C(=O)Cl  2.39 ± 0.03  +0.75 ± 0.03